Loss of ammonia, calculated (gas phase, electronic energies; products apart; closed-shell steps only; machine-learned potential, ±0.6 kcal/mol)

barrier, reaction energy in kcal/mol
CC(C)[C@H](Cl)[C@@](C)(N)O>>C/C(O)=C(\Cl)C(C)C.N  74  20
C[C@H](C(N)(N)S)[C@@](C)(N)F>>C[C@H](C(N)=S)[C@@](C)(N)F.N  37  -5
C[C@](N)(/C=C/N)[C@@H](S)Br>>C=C(/C=C/N)C(S)Br.N  77  14
C=NCCC(C)(C)N>>C=NCC=C(C)C.N  76  17
BC(C)=C=C(C)C(C)(N)N>>BC(C)=C=C(C)C(C)=N.N  58  8
CC(C)[C@H](Cl)[C@@](C)(N)O>>CC(=O)C(Cl)C(C)C.N  45  9
C=NC(C)N(N)BO>>C=N/C(C)=N/BO.N  69  -6
C=C=C[C@](C)(F)[C@H](C)N>>C=C=CC(C)(F)C=C.N  73  19
CC(C)[Si@H](N[C@@H](C)N)[C@H](C)F>>C/C=N\[Si@@H](C(C)C)[C@H](C)F.N  50  17
CCCC(N)(CC)C(O)O>>CC/C=C(/CC)C(O)O.N  78  19
C[C@H](C(N)(N)S)[C@@](C)(N)F>>C[C@H](C(=N)S)[C@@](C)(N)F.N  58  8
C[C@H]1C[C@]12NC=C[C@@H]2N>>C[C@H]1C[C@@]12C=CC=N2.N  46  -1